Easiest reactions found, calculated (gas phase, no zero-point energy; reactants and products apart; closed-shell steps only)

{"reactant": "C=C([SiH3])CC(P)(CO)CSN", "reactions_kcal_mol": [{"product": "C[C@@]1([SiH3])C[C@@](CO)(CSN)P1", "barrier": 45, "reaction_energy": -11, "error": 2}, {"product": "C=C(C)[SiH3].NSC/C(P)=C/O", "barrier": 51, "reaction_energy": 11, "error": 1}, {"product": "C=C([SiH3])CC(P)(C=S)CO.N", "barrier": 56, "reaction_energy": 5, "error": 1, "type": "loss of ammonia"}, {"product": "OC[C@@]1(P)CSNC[C@H]([SiH3])C1", "barrier": 58, "reaction_energy": -12, "error": 1}, {"product": "C=C(CC(C)(P)CSN)[SiH2]O", "barrier": 71, "reaction_energy": -45, "error": 1}, {"product": "C=C([SiH3])CC(P)CSN.C=O", "barrier": 90, "reaction_energy": 17, "error": 1, "type": "loss of formaldehyde"}]}
{"reactant": "CC[C@@]1(COC)ON[C@H]1O", "reactions_kcal_mol": [{"product": "CCC(=O)COC.N=CO", "barrier": 42, "reaction_energy": -42, "error": 2, "type": "retro-[2+2] cycloaddition"}, {"product": "CCC1(COC)C=NO1.O", "barrier": 62, "reaction_energy": 7, "error": 1, "type": "loss of water"}, {"product": "CC/C(=C/OC)C(O)NO", "barrier": 66, "reaction_energy": -7, "error": 1}]}
{"reactant": "NCC(O)C=C=COF", "reactions_kcal_mol": [{"product": "C#CC=O.F.NCC=O", "barrier": 9, "reaction_energy": -55, "error": 2}, {"product": "F.NCC(O)C#CC=O", "barrier": 23, "reaction_energy": -74, "error": 2, "type": "loss of hydrogen fluoride"}]}
{"reactant": "C=C(F)CC=O.NC1=C(Cl)OC1", "reactions_kcal_mol": [{"product": "N=C1CO[C@@]1(Cl)C[C@H](F)CC=O", "barrier": 32, "reaction_energy": -38, "error": 1, "type": "addition"}, {"product": "C[C@@](F)(CC=O)[C@]1(Cl)OCC1=N", "barrier": 32, "reaction_energy": -39, "error": 1, "type": "addition"}, {"product": "C=C(F)CCOC1(Cl)OCC1=N", "barrier": 39, "reaction_energy": -25, "error": 1, "type": "addition"}, {"product": "C=C(F)CC(=O)[C@@]1(N)CO[C@@H]1Cl", "barrier": 40, "reaction_energy": -38, "error": 1, "type": "addition"}]}
{"reactant": "C=C(C(C)=N)C(=O)S", "reactions_kcal_mol": [{"product": "C=C(C(C)=N)C(O)=S", "barrier": 31, "reaction_energy": 3, "error": 1, "type": "[1,3] hydrogen shift"}, {"product": "CC(=N)C1(C)SC1=O", "barrier": 49, "reaction_energy": 4, "error": 2}, {"product": "C=C=C(O)S.CC#N", "barrier": 54, "reaction_energy": 40, "error": 1}, {"product": "C=CC(C)=N.O=C=S", "barrier": 65, "reaction_energy": -8, "error": 1}]}
{"reactant": "CNC1(S[SiH3])CNC(=O)O1", "reactions_kcal_mol": [{"product": "C/N=C1\\CNC(=O)O1.[SiH3]S", "barrier": 33, "reaction_energy": 14, "error": 1}, {"product": "C/N=C(\\CNC(=O)O)S[SiH3]", "barrier": 50, "reaction_energy": -1, "error": 1}, {"product": "CNC1(OC=O)CN[SiH2]S1", "barrier": 52, "reaction_energy": -5, "error": 1}, {"product": "CNC1(S[SiH3])CN=C(O)O1", "barrier": 59, "reaction_energy": 16, "error": 1, "type": "[1,3] hydrogen shift"}]}
{"reactant": "C#COC(CBr)C(C)(O)O", "reactions_kcal_mol": [{"product": "C=C=O.CC(O)(O)/C=C/Br", "barrier": 32, "reaction_energy": -16, "error": 1, "type": "loss of ketene"}, {"product": "C=C=O.CC(O)(O)/C=C\\Br", "barrier": 38, "reaction_energy": -13, "error": 1, "type": "loss of ketene"}, {"product": "C#COC(CBr)C(C)=O.O", "barrier": 46, "reaction_energy": 10, "error": 1, "type": "loss of water"}, {"product": "C#CO.CC(O)(O)/C=C/Br", "barrier": 60, "reaction_energy": 18, "error": 1}, {"product": "C=CC(C)(O)O.O=C=CBr", "barrier": 63, "reaction_energy": -7, "error": 2}, {"product": "C[C@@]1(O)OC[C]O[C@@H]1CBr", "barrier": 64, "reaction_energy": 12, "error": 1}, {"product": "Br.C#COC(=C)C(C)(O)O", "barrier": 66, "reaction_energy": 20, "error": 1, "type": "loss of hydrogen bromide"}]}
{"reactant": "C[SiH](O)PO.S=C1BSC1", "reactions_kcal_mol": [{"product": "C[Si@@H](O)POS[C@H]1BSC1", "barrier": 44, "reaction_energy": -4, "error": 1, "type": "addition"}]}